[1,3] shift of a group, calculated reaction energy (electronic energies, gas phase; closed-shell steps only; from a machine-learned potential, ±0.6 kcal/mol)

reaction energy in kcal/mol
FN(N=C=S)C1CCS1 → FC(=S)/N=N/C1CCS1: -31
CN1CCN=C1O → C/N=C(\O)N1CC1: +29
O=N[C@]1(Br)C[C@@H]1O → OC1CC(Br)=NO1: -41
C=C=C(C)C1=CNCC1 → C=C=C(C)C1(C=N)CC1: +18